Computed barriers and reaction energies (electronic energies, gas phase; products apart; from a machine-learned potential, ±0.7 kcal/mol)

C/C(F)=N\[O:1][PH:2][SH:3]>>C/C(F)=N\[OH:1].[PH:2]=[S:3]
broken O1–P2, S3–H4; formed O1–H4
Ea = 42 kcal/mol; ΔE = 29 kcal/mol

C/C(F)=[N:1]\[O:2][PH:3][SH:4]>>C/C(F)=[N:1]\[PH:3][O:2][SH:4]
broken N1–O2, P3–S4; formed N1–P3, O2–S4
Ea = 50 kcal/mol; ΔE = -14 kcal/mol

C/[C:1](F)=[N:2]\O[PH:3]S>>C[CH:1](F)[N:2]1O[P:3]1S
broken P3–H4; formed C1–H4, N2–P3
Ea = 52 kcal/mol; ΔE = 0 kcal/mol

CO[C@@:1]([C@H](C)C(Cl)Cl)([CH3:2])[F:3]>>CO[C:1](C(C)C(Cl)Cl)=[CH2:2].[FH:3]
broken C1–F3, C2–H4; formed F3–H4
Ea = 50 kcal/mol; ΔE = 16 kcal/mol

CO[C@@:1](C)([F:2])[C@H:3](C)C(Cl)Cl>>CO/[C:1](C)=[C:3](/C)C(Cl)Cl.[FH:2]
broken C1–F2, C3–H4; formed F2–H4
Ea = 50 kcal/mol; ΔE = 19 kcal/mol

CO[C@@](C)(F)[C@H:1](C)[CH:2](Cl)[Cl:3]>>COC(C)(F)/[C:1](C)=[CH:2]\Cl.[ClH:3]
broken C1–H4, C2–Cl3; formed Cl3–H4
Ea = 61 kcal/mol; ΔE = 17 kcal/mol

C[C@H](C(Cl)Cl)[C@:2](F)([O:1]C)[CH3:3]>>CC(C(Cl)Cl)[C:2](F)=[CH2:3].C[OH:1]
broken O1–C2, C3–H4; formed O1–H4
Ea = 76 kcal/mol; ΔE = 25 kcal/mol

C[C@H](C(Cl)Cl)[C@@:3](C)([O:2][CH3:1])[F:4]>>CC(C(Cl)Cl)[C:3](C)=[O:2].[CH3:1][F:4]
broken C1–O2, C3–F4; formed C1–F4
Ea = 81 kcal/mol; ΔE = 10 kcal/mol